Loss of ketene, calculated reaction energy and barrier (gas phase, electronic energies; products apart; closed-shell steps only; ±0.02 eV)

(reaction energy, barrier; eV)
CC(=O)C(=C=O)C#N | C=C=O.N#CC#CO | +2.70 | 2.95
BC#CCC(=C)O | BC=C=C.C=C=O | +0.91 | 2.28
C=CC(C)(N=C)C(C)=O | C=C=O.C=N/C(C)=C/C | +0.96 | 2.79
C=N[C@H]1C[C@@H](C(=C)O)CC1=O | C=C=O.C=NC1CCCC1=O | +0.84 | 4.14
C/C=C(\F)OC(C)=O | C=C=O.CCC(=O)F | +0.39 | 2.23